Isomers by computed energy, kcal/mol (electronic energies, gas phase; best shapes found; from a machine-learned potential, ±0.6 kcal/mol)

isomer,energy
CC1=CCCC(=O)N1,0.0
C=C1CCCC(=O)N1,1.5
CC1=NC(=O)CCC1,8.9
CC1=CCCC(O)=N1,11.7
C[C@@H]1[C@H]2CCC(=O)N12,28.2